Isomers by computed energy, kJ/mol (electronic energies, gas phase; best shapes found; from a machine-learned potential, ±3 kJ/mol)

| isomer | energy |
|---|---|
| C/C(C=N)=C/C=N | 0 |
| C/C(C=N)=C\C=N | 12 |
| CC1=CNC1C=N | 89 |
| C=C=CN/C=C/N | 132 |
| C[C@]12C=N[C@H]1[C@H]2N | 163 |

---

| isomer | energy |
|---|---|
| CN1C(=O)CCC1(C)O | 0 |
| CNC(=O)CCC(C)=O | 23 |
| CNC(=O)C/C=C(/C)O | 54 |
| C=C(O)CCC(=O)NC | 77 |
| CNC1(O)CC=C(C)O1 | 117 |
| C=C1CCC(O)(NC)O1 | 119 |
| CN/C(O)=C\CC(C)=O | 129 |
| C=C(O)CC/C(O)=N/C | 142 |